Calculated barriers (gas phase, no zero-point energy; relative to separate molecules; closed-shell steps only; ±2 kJ/mol)

# C1CS1.CN(C)C
- CC1CS1.CNC: barrier 403 kJ/mol

# CN(C)C.O=CC1CS1
- CO[C@@H]([C@@H]1CS1)N(C)C: barrier 240 kJ/mol